Lowest calculated barriers found (electronic energies, gas phase; products apart; from a machine-learned potential)

**SC/C=C/CCS**

| product | barrier (kJ/mol) | reaction energy (kJ/mol) |
|---|---|---|
| C=CCCS.C=S | 183 ± 2 | 118 ± 2 |
| SCCC1CCS1 | 222 ± 9 | -10 ± 2 |
| SCCCC1CS1 | 236 ± 2 | -14 ± 2 |
| C=C/C=C\CS.S | 290 ± 2 | 75 ± 2 |
| C=C/C=C/CS.S | 305 ± 2 | 70 ± 2 |

**CCNC(C)(C)[SiH3]**

| product | barrier (kJ/mol) | reaction energy (kJ/mol) |
|---|---|---|
| CC[NH2+]C(C)(C)[SiH2-] | 212 ± 2 | 164 ± 2 |
| CCN[SiH2]C(C)C | 257 ± 2 | -114 ± 2 |
| C=C(C)[SiH3].CCN | 281 ± 2 | 63 ± 2 |
| C=C.CC(C)(N)[SiH3] | 293 ± 2 | 79 ± 2 |
| C.CC/N=C(\C)[SiH3] | 321 ± 9 | 55 ± 2 |
| CC(C)NCC[SiH3] | 360 ± 2 | -11 ± 2 |

**COC(C)(OC)C(N)(O)F**

| product | barrier (kJ/mol) | reaction energy (kJ/mol) |
|---|---|---|
| COC(C)(OC)C(N)=O.F | 107 ± 3 | -17 ± 3 |
| COC(C)(OC)C(=N)O.F | 154 ± 3 | 35 ± 3 |
| COC(C)(OC)C(=O)F.N | 164 ± 3 | 39 ± 3 |
| COC(C)(OC)C(=N)F.O | 270 ± 3 | 74 ± 3 |

**C=C(C)/C(NS)=C(/C)O**

| product | barrier (kJ/mol) | reaction energy (kJ/mol) |
|---|---|---|
| CC(=O)C(NS)=C(C)C | 99 ± 3 | -38 ± 3 |